Calculated reactions, lowest barriers found (electronic energies, gas phase; reactants and products apart; closed-shell steps only)

Reactant: CC/C(C)=C(/C)C(OC)ON
Product: CC/C(C)=C(/C)C(=O)OC.N
Barrier: 78.5 ± 0.8 kcal/mol
Reaction energy: -54.1 ± 0.8 kcal/mol

Reactant: CC/C(C)=C(/C)C(OC)ON
Product: CC[C@@H](C)[C@]1(C)NO[C@@H]1OC
Barrier: 90.7 ± 0.8 kcal/mol
Reaction energy: -1.2 ± 0.8 kcal/mol


Reactant: N=C=C1COC1.NC1=N[C]SC1
Product: NC1=NC(N=C=C2COC2)SC1
Barrier: -5.3 ± 0.9 kcal/mol
Reaction energy: -55.6 ± 0.9 kcal/mol


Reactant: CC1(C)CC[C@@H]([C@H](O)F)C1
Product: CC1(C)CCC(C=O)C1.F
Barrier: 43.8 ± 0.7 kcal/mol
Reaction energy: 11.6 ± 0.7 kcal/mol

Reactant: CC1(C)CC[C@@H]([C@H](O)F)C1
Product: CC1(C)CC/C(=C/F)C1.O
Barrier: 82.0 ± 0.7 kcal/mol
Reaction energy: 20.9 ± 0.7 kcal/mol

Reactant: CC1(C)CC[C@@H]([C@H](O)F)C1
Product: CC1(C)CCCC1.O=CF
Barrier: 88.0 ± 0.7 kcal/mol
Reaction energy: 10.9 ± 0.7 kcal/mol


Reactant: C[C@@H]1[C@@H](N)[C@]1(CN)CCO
Product: C[C@H](C=N)[C@@H](CN)CCO
Barrier: 68.7 ± 2.1 kcal/mol
Reaction energy: -8.8 ± 0.7 kcal/mol


Reactant: C=CSC(O)([SiH3])CCNCO
Product: CC=S.O=C([SiH3])CCNCO
Barrier: 33.0 ± 0.8 kcal/mol
Reaction energy: 13.7 ± 0.8 kcal/mol

Reactant: C=CSC(O)([SiH3])CCNCO
Product: C=CSC(O)([SiH3])CCN.C=O
Barrier: 47.3 ± 0.8 kcal/mol
Reaction energy: 20.8 ± 0.8 kcal/mol

Reactant: C=CSC(O)([SiH3])CCNCO
Product: C=CS.O=C([SiH3])CCNCO
Barrier: 48.0 ± 0.8 kcal/mol
Reaction energy: 16.4 ± 0.8 kcal/mol

Reactant: C=CSC(O)([SiH3])CCNCO
Product: C=CSC(O)([SiH3])CCN=C.O
Barrier: 60.2 ± 0.8 kcal/mol
Reaction energy: 14.2 ± 0.8 kcal/mol


Reactant: CN[C@@H]([Si@@H](C)N)C(C)(O)O
Product: CN[C@H](C(C)=O)[Si@@H](C)N.O
Barrier: 41.4 ± 0.7 kcal/mol
Reaction energy: 6.2 ± 0.7 kcal/mol